Easiest reactions found, calculated (gas phase, electronic energies; closed-shell steps only)

reaction, barrier, reaction energy (kcal/mol)
CC1(N=S)NSC1=C=O>>C/C(N=S)=[NH+]\SC#C[O-]  30.2 ± 2.2  -0.8 ± 2.1
CC1(N=S)NSC1=C=O>>CC(C#C[O-])(N=S)[NH+]=S  39.7 ± 2.1  31.7 ± 2.1
C=C1CC(Cl)=C(F)S1>>C=C1C=CC(F)(Cl)S1  74.1 ± 2.1  -7.6 ± 0.6
C=C1CC(Cl)=C(F)S1>>C=C/C=C(/Cl)C(F)=S  82.0 ± 0.6  7.2 ± 0.6
C=C1CC(Cl)=C(F)S1>>C=C=CC(Cl)C(F)=S  87.5 ± 0.6  23.0 ± 0.6
C=C1CC(Cl)=C(F)S1>>FC1=C(Cl)CC=CS1  99.5 ± 0.6  -3.1 ± 0.6
C=C1CC(Cl)=C(F)S1>>Cc1cc(Cl)c(F)s1  102.7 ± 0.6  -16.5 ± 0.6